[R]CS with 2-methoxybutadiene (addition): computed barriers for 5 substituents R (gas phase, no zero-point energy; relative to separate molecules; lowest routes found; ±0.7 kcal/mol)

R = fluoromethyl: C=CC(=C)OC.FCCS → CO/C(C)=C/CSCCF

| R | barrier (kcal/mol) | reaction energy (kcal/mol) |
|---|---|---|
| cyano | 23.5 | -23.8 |
| fluoromethyl | 30.9 | -21.0 |
| dihydroxyboryl | 35.3 | -20.2 |
| mercapto | 31.9 | -19.9 |
| methylthio | 30.6 | -20.3 |